Reactions found by calculation (gas phase, no zero-point energy; reactants and products apart; from a machine-learned potential, ±0.03 eV)

C=C1[CH:3]=N[CH:4]1C.ClOC[CH:2]=[O:1]>>C=C1[C@H:3]([C@H:2](COCl)[OH:1])N=[C:4]1C
broken C4–H5; formed O1–H5, C2–C3
barrier 1.47 eV; ΔE = -1.12 eV

C=C1[CH:3]=N[CH:4]1C.ClOC[CH:2]=[O:1]>>C=C1[CH:3]([O:1][CH2:2]COCl)N=[C:4]1C
broken C4–H5; formed O1–C3, C2–H5
barrier 1.53 eV; ΔE = -0.69 eV

C[CH:4]1N=CC1=[CH2:3].ClOC[CH:2]=[O:1]>>C[C:4]1=NC=C1[CH2:3][CH:2](COCl)[OH:1]
broken C4–H5; formed O1–H5, C2–C3
barrier 2.02 eV; ΔE = 0.34 eV


ClNC(=[CH2:1])[OH:2].FC1=C[C:3]OC1>>FC1=C[CH:3]([CH2:1]C(NCl)=[O:2])OC1
broken O2–H4; formed C1–C3, H4–C3
barrier -0.33 eV; ΔE = -3.51 eV


C[C@H](F)C[C@@:1]1([F:2])SN[CH2:3]1>>CC(F)C[C:1]1=[CH:3]NS1.[FH:2]
broken C1–F2, C3–H4; formed F2–H4
barrier 2.26 eV; ΔE = 0.48 eV

C[C@H](F)[CH2:1][C@:2]1([F:3])CNS1>>CC(F)/[CH:1]=[C:2]1/CNS1.[FH:3]
broken C1–H4, C2–F3; formed F3–H4
barrier 2.28 eV; ΔE = 0.68 eV

C[C@H:1]([F:2])[CH2:3][C@]1(F)CNS1>>C/[CH:1]=[CH:3]/C1(F)CNS1.[FH:2]
broken C1–F2, C3–H4; formed F2–H4
barrier 2.63 eV; ΔE = 0.63 eV